Easiest reactions found, calculated (gas phase, no zero-point energy; reactants and products apart; from a machine-learned potential, ±3 kJ/mol)

O=C1NC(=O)N1C(=S)Cl
→ N=C=O.O=C=NC(=S)Cl: barrier 126 kJ/mol; ΔE = 34 kJ/mol
→ O=c1nc(Cl)sc(=O)[nH]1: barrier 180 kJ/mol; ΔE = -75 kJ/mol
→ O=C(Cl)NC(=O)N=C=S: barrier 182 kJ/mol; ΔE = -66 kJ/mol


C/C(S)=C(/O)S.C=C[BH-]1[SH+]C1P
→ CC([BH-]1[SH+]C1P)C(C)(S)C(O)=S: barrier 59 kJ/mol; ΔE = -144 kJ/mol
→ CC(S)(CC[BH-]1[SH+]C1P)C(O)=S: barrier 64 kJ/mol; ΔE = -149 kJ/mol
→ CC(=S)C1(S)CC[BH-](C(P)S)[OH+]1: barrier 102 kJ/mol; ΔE = -137 kJ/mol


C[C@@H]1OC[SiH2][C@@H]1[C@H](N)O
→ C[C@@H]1OC[SiH2][C@@H]1C=O.N: barrier 167 kJ/mol; ΔE = 35 kJ/mol
→ C/C=C\C(N)O[SiH2]CO: barrier 182 kJ/mol; ΔE = -51 kJ/mol
→ C[C@@H]1OC[SiH2][C@@H]1C=N.O: barrier 252 kJ/mol; ΔE = 52 kJ/mol
→ CC1OC[SiH2]/C1=C\O.N: barrier 278 kJ/mol; ΔE = 66 kJ/mol